Substituent effects on [R]C=O with pyridine ([4+2] cycloaddition), computed (gas phase, electronic energies; relative to separate molecules; lowest routes found; machine-learned potential, ±3 kJ/mol)

R = acetyl: CC(=O)C=O.c1ccncc1 → CC(=O)[C@@H]1O[C@@H]2C=C[C@H]1N=C2

| R | barrier (kJ/mol) | reaction energy (kJ/mol) |
|---|---|---|
| acetyl | 132 | 53 |
| methyl | 161 | 69 |
| silyl | 127 | 46 |
| mercapto | 185 | 95 |
| ethyl | 162 | 70 |